Addition: 25 computed examples (gas phase, electronic energies; relative to separate molecules; closed-shell steps only)

(reaction energy; kJ/mol)
CP(C)C.O=C=NCC1CCC1>>CP(C)CC(=O)NCC1CCC1  -79 ± 4
C#CCN=C=O.CCO>>C#CCNC(=O)OCC  -114 ± 3
Br.O=C=NCCl>>O=C(Br)NCCl  -72 ± 2
Br.O=C=NCc1ccco1>>O=C(Br)NCc1ccco1  -71 ± 3
O=C=NCc1ccc(C(F)(F)F)cc1.[SiH4]>>FC(F)(F)c1ccc(C/N=C/O[SiH3])cc1  -131 ± 4
Br.N#Cc1ccc(CN=C=O)cc1>>N=C(Br)c1ccc(CN=C=O)cc1  -25 ± 4
N.O=C=NCC(F)(F)F>>N/C(O)=N\CC(F)(F)F  -41 ± 3
C/C=C1\NCO1.C1NCO1>>CCC1(N2COC2)NCO1  -119 ± 3
C#CCCN=C=O.O=CO>>O=C=NCC/C=C/OC=O  -107 ± 3
CCO.COc1ccc(CN=C=O)cc1>>CCOC(=O)NCc1ccc(OC)cc1  -113 ± 4
O=C=NCC=O.O=CO>>O=C=NCC(O)OC=O  -56 ± 3
CO.O=C=NCC(F)(F)F>>COC(=O)NCC(F)(F)F  -120 ± 3
CC(=O)CCN=C=O.Cl>>CC(O)(Cl)CCN=C=O  -32 ± 3
CC(=O)OCN=C=O.CCO>>CCO/C(O)=N\COC(C)=O  -22 ± 3
O=C=NCC1CO1.O=[O+][O-]>>O=C=N[C@@H](OOO)[C@H]1CO1  -194 ± 3
CN=C=O.[SiH4]>>CN([SiH3])C=O  -135 ± 1
CC#CCSS.O=C(Cl)C1=CC1>>CC(=C=CSS)[C@@H]1C[C@H]1C(=O)Cl  -235 ± 4
CC1=CSC1O.OC(F)(F)S>>C[C@@]1(OC(F)(F)S)CS[C@H]1O  -74 ± 3
BO.O=C=NCCCl>>BOC(=O)NCCCl  -76 ± 2
C=C(Cl)C(O)Br.CC(O)OCCl>>C[C@@H](O)O[C@H](Cl)C[C@H](Cl)[C@H](O)Br  -128 ± 4
CC(=O)CCN=C=O.O=CO>>CC(=O)CC/N=C(/O)OC=O  22 ± 3
NN.O=C=NCB(O)O>>NNN([C]O)CB(O)O  186 ± 3
C=C(C)CN=C=O.F>>CC(C)(F)CN=C=O  -78 ± 2
CCCN=C=O.P>>CCC/N=C/OP  -19 ± 2
C=CC=C.O=C=NCC=O>>C=CCCC(=O)/N=C\C=O  -25 ± 3